Calculated start, saddle point and product (gas phase, no zero-point energy; from a machine-learned potential, ±2 kJ/mol)

NNC/N=C(\N)[SiH3] → NNCNC(N)=[SiH2] ([1,3] hydrogen shift)

Reactant (Å):
N 0.8 -1.0 3.1
N 0.7 0.1 2.1
C 0.1 -0.5 1.0
N 0.3 0.5 -0.1
C -0.4 0.3 -1.2
N -1.3 -0.7 -1.4
Si -0.1 1.5 -2.6
H 1.6 -1.5 3.0
H 0.8 -0.5 4.0
H 1.6 0.4 1.9
H 0.4 -1.4 0.7
H -1.0 -0.6 1.2
H -1.6 -1.3 -0.6
H -2.0 -0.6 -2.2
H 1.0 2.5 -2.2
H 0.3 0.8 -3.8
H -1.3 2.3 -2.9

Transition state (Å), 195 kJ/mol above it:
N 1.0 -0.6 3.1
N 0.8 0.3 1.9
C 0.1 -0.4 0.9
N 0.1 0.4 -0.3
C -0.6 0.1 -1.3
N -1.5 -0.9 -1.4
Si -0.1 1.6 -2.5
H 1.8 -1.1 3.0
H 1.0 0.0 3.9
H 1.7 0.6 1.5
H 0.6 -1.4 0.7
H -0.9 -0.6 1.2
H -1.7 -1.5 -0.6
H -2.1 -0.9 -2.2
H 0.7 1.4 -0.9
H 0.3 0.9 -3.8
H -1.4 2.3 -2.9

Product (Å), at 83 kJ/mol:
N 0.8 -0.5 3.0
N 0.7 0.3 1.9
C -0.2 -0.4 0.9
N -0.4 0.5 -0.2
C -0.4 0.2 -1.5
N -0.4 -1.1 -1.8
Si -0.1 1.6 -2.8
H 1.6 -1.2 3.0
H 1.0 0.1 3.8
H 1.6 0.4 1.4
H 0.1 -1.3 0.6
H -1.1 -0.5 1.5
H -0.6 -1.8 -1.2
H -0.4 -1.3 -2.8
H -0.5 1.5 0.0
H -1.2 1.1 -3.7
H -0.8 2.6 -2.0

Changing bonds at start, saddle and product (Å; atoms numbered as listed): Si7-H15 1.47, 1.81, 2.85; N4-H15 2.94, 1.33, 1.01


C=C=C1N=CCN1 → C=C=C1[N-]CC=[NH+]1 ([1,2] hydrogen shift)

Reactant (Å):
C -1.2 1.5 2.3
C -0.6 0.9 1.2
C -0.1 0.3 0.2
N -0.4 0.7 -1.2
C 0.2 -0.1 -1.9
C 0.9 -1.2 -1.2
N 0.8 -0.8 0.2
H -0.7 2.3 2.8
H -2.1 1.2 2.7
H 0.2 -0.0 -3.0
H 0.4 -2.2 -1.4
H 2.0 -1.3 -1.5
H 0.6 -1.5 0.9

Transition state (Å), 230 kJ/mol above it:
C -1.2 1.3 2.3
C -0.9 0.6 1.3
C -0.2 0.3 0.1
N -0.4 0.7 -1.2
C 0.3 -0.2 -1.9
C 1.1 -1.0 -1.1
N 0.8 -0.7 0.2
H -0.6 2.2 2.6
H -2.0 1.0 3.0
H 0.5 0.0 -3.0
H -0.1 -1.4 -1.9
H 1.9 -1.7 -1.4
H 1.0 -1.2 1.0

Product (Å), at 163 kJ/mol:
C -1.0 1.3 2.3
C -1.0 0.4 1.4
C -0.4 0.2 0.2
N -0.7 0.5 -1.1
C 0.2 -0.3 -1.9
C 1.1 -1.1 -1.0
N 0.7 -0.8 0.2
H -0.5 2.3 2.2
H -1.6 1.2 3.2
H 0.8 0.3 -2.6
H -0.4 -1.0 -2.6
H 1.8 -1.8 -1.2
H 1.1 -1.1 1.1

Bond lengths, start to saddle to product (Å; atoms in order): C6-H11 1.10, 1.55, 2.13; C5-H11 2.15, 1.30, 1.10


CC(=O)C(O)P(C)C → CP(C)C(C)(O)C=O

Reactant (Å):
C 0.6 0.6 0.5
O -0.1 1.7 0.7
C 1.4 0.7 -0.8
O 1.2 1.7 -1.5
C 2.3 -0.4 -1.3
P -0.4 -1.0 0.4
C -1.7 -0.4 -0.8
C -1.4 -0.7 1.9
H 1.3 0.4 1.3
H 0.0 2.3 -0.0
H 3.1 0.0 -1.9
H 2.7 -0.9 -0.4
H 1.7 -1.1 -1.9
H -1.2 -0.4 -1.8
H -2.5 -1.1 -0.8
H -2.0 0.6 -0.6
H -0.8 -0.8 2.8
H -2.2 -1.4 2.0
H -1.8 0.3 1.9

Transition state (Å), 137 kJ/mol above it:
C 0.6 0.8 0.6
O -0.2 1.9 0.6
C 1.2 0.6 -0.7
O 0.8 1.4 -1.6
C 2.3 -0.3 -1.1
P -0.5 -1.0 0.2
C -1.8 -0.3 -0.8
C -1.2 -0.9 1.8
H 1.1 0.5 1.5
H 0.1 2.0 -0.9
H 3.2 0.3 -1.4
H 2.6 -1.0 -0.2
H 2.0 -0.9 -1.9
H -1.6 -0.3 -1.9
H -2.7 -0.8 -0.6
H -1.9 0.8 -0.5
H -0.5 -1.2 2.6
H -2.1 -1.5 1.9
H -1.6 0.2 2.0

Product (Å), at 26 kJ/mol:
C 0.5 1.3 0.5
O 0.1 2.4 0.2
C 0.8 0.3 -0.5
O 0.8 0.9 -1.8
C 2.2 -0.4 -0.3
P -0.6 -1.0 -0.5
C -2.0 0.1 -0.8
C -0.8 -1.3 1.3
H 0.7 1.0 1.6
H 0.4 1.8 -1.7
H 3.0 0.4 -0.3
H 2.2 -0.9 0.6
H 2.3 -1.1 -1.1
H -2.0 0.4 -1.9
H -2.9 -0.5 -0.7
H -2.1 1.0 -0.2
H 0.1 -1.7 1.8
H -1.6 -2.1 1.4
H -1.2 -0.4 1.8

Bond lengths, start to saddle to product (Å; atoms in order): C1-P6 1.88, 2.17, 2.77; O2-H10 0.97, 1.51, 2.05; C3-P6 2.77, 2.54, 1.90; O4-H10 1.97, 1.07, 0.97